Calculated reaction path (gas phase, electronic energies; machine-learned potential, ±3 kJ/mol)

C[C@@]1(C(=[NH2+])O)[BH2-][C@H]1C#N → C[C@@]1(C([NH3+])=O)[BH2-][C@H]1C#N ([1,3] hydrogen shift)

18
reactant, positions in Å
B 1.158 -0.557 -1.026
C 0.751 0.921 -0.715
C 0.243 1.778 -1.759
N -0.148 2.468 -2.603
C -0.318 0.061 -0.048
C -1.651 -0.150 -0.712
C -0.103 -0.401 1.219
N 1.061 -0.341 1.954
O -1.120 -0.996 1.867
H 0.715 -1.097 -1.985
H 2.003 -1.068 -0.362
H 1.354 1.485 -0.011
H -1.541 -0.113 -1.793
H -2.355 0.628 -0.419
H -2.070 -1.114 -0.436
H 0.953 0.073 2.866
H 1.871 -0.011 1.456
H -0.750 -1.554 2.560

18
transition state, 146 kJ/mol above the reactant
B 1.058 -0.506 -0.987
C 0.674 0.967 -0.598
C 0.224 1.898 -1.602
N -0.127 2.648 -2.411
C -0.420 0.053 -0.065
C -1.739 -0.086 -0.770
C -0.237 -0.580 1.132
N 0.945 -0.461 2.017
O -0.954 -1.407 1.801
H 0.674 -0.972 -2.009
H 1.901 -1.062 -0.348
H 1.260 1.467 0.165
H -1.600 -0.057 -1.848
H -2.407 0.730 -0.494
H -2.212 -1.027 -0.498
H 1.046 0.448 2.454
H 1.815 -0.753 1.582
H 0.147 -1.287 2.535

18
product, 46 kJ/mol relative to the reactant
B 1.010 -0.579 -0.918
C 0.658 0.905 -0.514
C 0.241 1.865 -1.501
N -0.085 2.643 -2.295
C -0.426 -0.106 -0.112
C -1.730 -0.161 -0.867
C -0.465 -0.605 1.200
N 0.912 -0.392 1.975
O -1.267 -1.216 1.851
H 0.798 -0.955 -2.024
H 1.836 -1.162 -0.262
H 1.181 1.404 0.295
H -1.547 -0.050 -1.932
H -2.406 0.635 -0.553
H -2.221 -1.117 -0.696
H 0.980 0.547 2.355
H 1.680 -0.574 1.319
H 0.905 -1.069 2.733

Bond lengths, start to saddle to product (Å; atoms in order): O9–H18 0.96, 1.33, 2.35; N8–H18 2.26, 1.26, 1.02